Calculated barriers for different R in [R]CC#N with phosphaethene (addition) (electronic energies, gas phase; relative to separate molecules; lowest routes found; machine-learned potential)

R = propynyl: C=P.CC#CCC#N → C=PC(=N)CC#CC

barrier, eV
C=P.N#CCCl → C=PC(=N)CCl: 1.63 ± 0.02
C=P.N#CCC(N)=O → C=PC(=N)CC(N)=O: 1.68 ± 0.02
C=P.N#CCN → C=PC(=N)CN: 1.70 ± 0.02
C=P.CC#CCC#N → C=PC(=N)CC#CC: 1.71 ± 0.03
C=P.N#CCC1CO1 → C=PC(=N)CC1CO1: 1.71 ± 0.03
C=P.N#CCC(=O)O → C=PC(=N)CC(=O)O: 1.74 ± 0.02
C=P.N#CCC1CC1 → C=PC(=N)CC1CC1: 1.75 ± 0.03
C=P.COCCC#N → C=PC(=N)CCOC: 1.76 ± 0.03
C=P.CC#N → C=PC(C)=N: 1.77 ± 0.02
C=P.N#CCCN → C=PC(=N)CCN: 1.77 ± 0.02
C=P.N#CCc1ccc(Cl)cc1 → C=PC(=N)Cc1ccc(Cl)cc1: 1.77 ± 0.04
C=P.N#CCCF → C=PC(=N)CCF: 1.78 ± 0.02
C=P.C[Si](C)(C)CC#N → C=PC(=N)C[Si](C)(C)C: 1.79 ± 0.03